Computed reactions, easiest found (electronic energies, gas phase; reactants and products apart; closed-shell steps only; machine-learned potential)

From CC(=O)COS(C)(=O)=O.N

| product | barrier (kcal/mol) | reaction energy (kcal/mol) | kind |
|---|---|---|---|
| CC(N)(O)COS(C)(=O)=O | 32.7 ± 0.7 | -10.4 ± 0.7 | addition |
| CC(=O)COS(C)(N)(=O)O | 71.8 ± 0.8 | +43.6 ± 0.7 | addition |
| CC(=O)COS(=O)O.CN | 78.1 ± 0.8 | +17.5 ± 0.7 |  |

From S=C1CCC[C@H]2C[C@H]12

| product | barrier (kcal/mol) | reaction energy (kcal/mol) | kind |
|---|---|---|---|
| C=C1CCCCC1=S | 46.8 ± 2.1 | -33.6 ± 0.6 |  |

From CC/C(C)=C(/CC)CO

| product | barrier (kcal/mol) | reaction energy (kcal/mol) | kind |
|---|---|---|---|
| C=C(CC)/C(C)=C\C.O | 69.5 ± 0.4 | +8.8 ± 0.4 | loss of water |
| CC[C@H](C)[C@]1(CC)CO1 | 70.9 ± 0.4 | +8.1 ± 0.4 |  |
| C=O.CC/C=C(\C)CC | 77.8 ± 2.0 | +18.7 ± 0.4 | loss of formaldehyde |
| C.C=C(CC)C(=C)CO | 79.9 ± 2.0 | +18.3 ± 0.4 | loss of methane |
| CCC(CO)C1(C)CC1 | 86.1 ± 2.0 | +6.7 ± 0.4 |  |

From CC1(C(=O)F)C[SiH2]NO1

| product | barrier (kcal/mol) | reaction energy (kcal/mol) | kind |
|---|---|---|---|
| CC1=C(F)O[SiH2]C1.N=O | 46.1 ± 0.7 | +33.8 ± 0.6 |  |
| C/C(C[SiH2]N=O)=C(/O)F | 52.4 ± 0.6 | +44.4 ± 2.1 |  |
| CC(=O)C[SiH2]NC(=O)F | 52.5 ± 0.6 | -60.2 ± 0.6 |  |
| C[C@]12C[Si@H](NO1)O[C@H]2F | 69.3 ± 0.7 | -21.0 ± 0.6 |  |

From CC=C1CC(C)(/N=C/O)C1

| product | barrier (kcal/mol) | reaction energy (kcal/mol) | kind |
|---|---|---|---|
| CC=C1CC(C)(NC=O)C1 | 35.3 ± 0.7 | -11.6 ± 0.7 | [1,3] hydrogen shift |
| C/C=C1\C=C(C)C1.N=CO | 71.6 ± 0.7 | +20.5 ± 0.7 |  |
| CC#CCC(C)(C)/N=C/O | 111.2 ± 0.8 | +5.5 ± 0.7 |  |

From O=C1NC=C1F

| product | barrier (kcal/mol) | reaction energy (kcal/mol) | kind |
|---|---|---|---|
| N=CC(F)=C=O | 15.7 ± 0.4 | -0.7 ± 0.5 | ring opening |
| C#CF.N=C=O | 63.8 ± 0.5 | +18.0 ± 0.5 | retro-[2+2] cycloaddition |
| O=C=N/C=C/F | 66.0 ± 0.4 | -27.6 ± 0.4 |  |
| OC1=NC=C1F | 76.2 ± 0.4 | +31.7 ± 0.4 | [1,3] hydrogen shift |

From CBC.CS(=O)(=O)OCCCO

| product | barrier (kcal/mol) | reaction energy (kcal/mol) | kind |
|---|---|---|---|
| CB(C)O[SH](C)(=O)OCCCO | 24.6 ± 0.8 | +15.3 ± 0.9 | addition |
| C.CBC(CCO)OS(C)(=O)=O | 42.1 ± 0.8 | -4.5 ± 0.8 |  |
| CBOS(C)(C)(=O)OCCCO | 47.0 ± 0.9 | +24.9 ± 0.9 |  |

From CB[C@](C)(F)[C@H]1NO1

| product | barrier (kcal/mol) | reaction energy (kcal/mol) | kind |
|---|---|---|---|
| CBON/C=C(\C)F | 16.5 ± 0.6 | -39.1 ± 0.6 |  |
| CBO[C@@H]1N[C@@]1(C)F | 28.6 ± 2.1 | -67.0 ± 0.6 |  |
| CBNO/C=C(/C)F | 30.5 ± 0.6 | -30.7 ± 0.6 |  |
| CBC(C)(F)C(N)=O | 39.6 ± 2.1 | -72.2 ± 0.6 |  |

From NC1=CC=NSC1

| product | barrier (kcal/mol) | reaction energy (kcal/mol) | kind |
|---|---|---|---|
| NC1=CSNC=C1 | 54.8 ± 0.5 | +11.6 ± 0.5 | [1,5] hydrogen shift |
| NC1=CCN=[S+][CH-]1 | 55.0 ± 0.5 | +26.4 ± 0.5 | hydrogen shift |
| N=C1CC=NSC1 | 62.4 ± 0.5 | +4.6 ± 0.5 | [1,3] hydrogen shift |
| N=C1C=CNSC1 | 66.2 ± 0.5 | +5.3 ± 0.5 | [1,5] hydrogen shift |
| CS/N=C\C=C=N | 102.4 ± 0.5 | +26.9 ± 0.5 |  |

From OB(O)c1ccnc(O)c1

| product | barrier (kcal/mol) | reaction energy (kcal/mol) | kind |
|---|---|---|---|
| O=c1cc(B(O)O)cc[nH]1 | 37.9 ± 0.7 | +0.7 ± 0.7 | hydrogen shift |
| OB1OC12C=C(O)N=CC2 | 77.6 ± 0.8 | +63.6 ± 0.7 |  |
| OB(O)C1=C=CN=C(O)C1 | 115.1 ± 0.7 | +66.8 ± 0.7 |  |

From COS(C)(=O)=O.N

| product | barrier (kcal/mol) | reaction energy (kcal/mol) | kind |
|---|---|---|---|
| COS(C)(N)(=O)O | 60.9 ± 0.6 | +54.5 ± 0.5 | addition |
| CO.CS(N)(=O)=O | 63.2 ± 0.5 | +5.2 ± 0.5 |  |
| C.COS(N)(=O)=O | 104.7 ± 0.5 | -1.0 ± 0.5 |  |

From CS(=O)(=O)COS(C)(=O)=O.FB(F)F

| product | barrier (kcal/mol) | reaction energy (kcal/mol) | kind |
|---|---|---|---|
| C=S(=[OH+])(OCS(C)(=O)=O)O[B-](F)(F)F | 69.7 ± 1.0 | +44.2 ± 1.0 | addition |
| CF.CS(=O)(=O)COS(=O)OB(F)F | 74.4 ± 1.0 | +26.1 ± 1.0 |  |